Calculated barriers (electronic energies, gas phase; ±0.8 kcal/mol)

COCC1=[C:1](C)C(N)[CH2:2]C=N1 → COCC1=NC=[CH:2][C@@H](N)[C@@H:1]1C ([1,5] hydrogen shift): broken C2-H3; formed C1-H3; activation energy 44.1 kcal/mol

COCC1=[C:1](C)C([NH2:2])C[CH:3]=N1 → COCC1=N[CH2:3]C[C@@H]2[C@@:1]1(C)[NH:2]2 (rearrangement): broken N2-H4; formed C1-N2, C3-H4; activation energy 65.0 kcal/mol

COCC1=[C:1](C)C([NH2:2])C[CH:3]=N1 → COCC1=N[C@@H:3]2C[C@H]([C@@H:1]1C)[NH:2]2 (rearrangement): broken N2-H4; formed C1-H4, N2-C3; activation energy 72.1 kcal/mol

C[C:2]1=C(CO[CH3:1])N=[CH:3]CC1N → C[C@@:2]12C(=N[CH2:3]C[C@@H]1N)CO[CH2:1]2 (rearrangement): broken C1-H4; formed C1-C2, C3-H4; activation energy 72.4 kcal/mol